Addition, calculated barrier and reaction energy (electronic energies, gas phase; relative to separate molecules; closed-shell steps only)

(barrier, reaction energy; kcal/mol)
C=C=C(C)N=C.NC1(F)C2=C1C2 | C=C/C(C)=N\CNC1(F)C2=C1C2 | 27 ± 1 | -33 ± 1
C#CC(O)OC.C=C=C(Br)OC | COC(O)=C=CC/C=C(\Br)OC | 29 ± 1 | -43 ± 1
C/C(N)=C/NO.C=C1N2N1P2O | CC(N)(/C=N/O)C1(C)N2N1P2O | 31 ± 1 | -36 ± 1
CCNSCO.OC1(Br)C=CO1 | CCN(SCO)[C@H]1C[C@@](O)(Br)O1 | 33 ± 1 | -37 ± 1
C=CC1NN1.O=CC(=O)O | O=CC(=O)OCCC1NN1 | 36 ± 1 | -18 ± 1
C=C1NNC1O.CP(CP)CCl | CP(CCl)CP[C@]1(C)NN[C@@H]1O | 37 ± 1 | -27 ± 1
CSCCC=O.O=C(O)CP | CSCCC(O)OC(=O)CP | 38 ± 1 | -13 ± 1
C=NC(=S)Cl.CCCC1N2NN12 | CC(C/N=C(\S)Cl)CC1N2NN12 | 41 ± 1 | -23 ± 1
N/N=C(/N)CCl.O=CC=C=S | N=C(CCl)N(N)C(C=O)C=S | 44 ± 2 | -13 ± 1
CPN1CC1N.OC1=NSCC1 | CPN1C[C@H]1N[C@@]1(O)CCSN1 | 47 ± 1 | -5 ± 1